Calculated relative energies of isomers, kcal/mol (electronic energies, gas phase; best shapes found; machine-learned potential, ±0.5 kcal/mol)

| isomer | energy |
|---|---|
| CCC(C)NC=O | 0.0 |
| C[C@H](N)[C@H](C)C=O | 15.2 |
| C[C@H]1[C@H](C)N[C@@H]1O | 24.0 |